Isomers by computed energy, kcal/mol (gas phase, no zero-point energy; best shapes found; ±0.5 kcal/mol)

N=C/C(=C/N)CN  0
N/C=C1\CNC1N  18
NC[C@@]12CN1[C@H]2N  34

---

C=C(NC)/C(F)=C/C  0
C/N=C1\C[C@@H](C)[C@H]1F  6
CNC1=C(F)C(C)C1  10